Isomers, calculated energies in kcal/mol (gas phase, no zero-point energy; best shapes found)

C=CC(=C)C(=S)NN < NNC(=S)C1=CCC1 < N=[NH+]C([S-])=C1CCC1
0.0, 5.9 ± 0.6, 41.7 ± 2.1

---

C=C(C)C(=O)C(Cl)CC < CCC(Cl)C1=C(C)CO1 < CCC(Cl)=C=C(C)CO
0.0, 24.8 ± 0.6, 25.7 ± 0.6

---

C[C@H]1CC[C@H]2[C@H](OCO)[C@@]12C < C=C/C(OCO)=C(/C)C(C)C < C=C1[C@H](OCO)[C@@]1(C)C(C)C
0.0, 9.7 ± 0.4, 28.8 ± 0.4

---

C=C=C/N=C/NC < C=C=C/N=C\NC < C#C/C=N\CNC
0.0, 2.6 ± 0.5, 14.4 ± 0.5

---

CCCC1CCN=C1N < N[C@]12CCC[C@H]1CCN2 < CCCC1CCNC1=N < N=C1CCCCCCN1 < N=C1CCCC1CCN
0.0, 1.5 ± 0.6, 2.1 ± 0.7, 7.0 ± 0.6, 10.6 ± 0.6

---

CS(=O)CC(=O)OCC(=O)O < CS(=O)CC(=O)OC(=O)CO < CS(=O)/C=C(\O)OC(=O)CO < C[S+](O)/C=C(\[O-])OC(=O)CO < [CH2-][S+](C)OC(=O)OC(=O)CO < C[S+](O)/C=C(/[O-])OC(=O)CO < [CH2-][S+](O)CC(=O)OC(=O)CO
0.0, 13.1 ± 0.8, 22.9 ± 0.8, 25.0 ± 0.8, 27.5 ± 0.8, 28.5 ± 0.8, 43.0 ± 0.8

---

COC(=O)CC(=O)OC(C)=O < COC(=O)/C=C(\O)OC(C)=O < CO/C(O)=C/C(=O)OC(C)=O < C=C(O)OC(=O)CC(=O)OC
0.0, 4.2 ± 0.4, 7.5 ± 0.4, 17.7 ± 0.4

---

C/C(O)=C1\C(=O)NC1(C)C=S < C/C(O)=C1\C(O)=NC1(C)C=S < C=C(O)C(=C=O)C(C)(N)C=S
0.0, 12.1 ± 0.8, 19.6 ± 0.8

---

C=C1CSN=C(BC)C1S ≈ CBC1=NSC/C(=C/S)C1 < C=C1C[C@](BC)(N=S)[C@H]1S
0.0, 0.0, 41.6 ± 2.1

---

CC(C)(N)[C@]1(C)S[C@H]1F < CS/C(=C\F)C(C)(C)N < CSC1(CF)NC1(C)C
0.0, 6.0 ± 0.6, 14.8 ± 0.6